Calculated reaction path (electronic energies, gas phase; machine-learned potential, ±0.6 kcal/mol)

C#CC[C@@]1(Br)C[C@H]1SCS → C#CC[C@@]1(Br)C[C@H]1S.C=S

Reactant (Å):
C 1.390 -3.237 1.049
C 0.878 -2.633 0.142
C 0.264 -1.867 -0.941
C 0.829 -0.470 -1.056
Br 2.666 -0.457 -1.614
C -0.031 0.647 -1.549
C 0.437 0.622 -0.106
S -0.712 0.264 1.201
C -1.705 1.763 1.110
S -0.847 3.305 1.514
H 1.845 -3.770 1.846
H 0.403 -2.384 -1.891
H -0.808 -1.786 -0.758
H 0.411 1.388 -2.197
H -1.068 0.406 -1.740
H 1.214 1.325 0.153
H -2.550 1.609 1.776
H -2.082 1.896 0.097
H -0.491 2.946 2.753

Transition state (Å), 44.9 kcal/mol above it:
C 1.671 -2.717 1.499
C 1.138 -2.336 0.488
C 0.489 -1.853 -0.728
C 0.820 -0.409 -1.037
Br 2.655 -0.139 -1.511
C -0.202 0.439 -1.720
C 0.182 0.717 -0.285
S -0.986 0.380 1.004
C -1.883 1.998 1.007
S -0.707 3.126 1.738
H 2.150 -3.061 2.381
H 0.782 -2.468 -1.579
H -0.593 -1.945 -0.620
H 0.123 1.169 -2.444
H -1.160 -0.025 -1.916
H 0.747 1.615 -0.067
H -2.771 1.799 1.607
H -2.177 2.196 -0.026
H -0.239 1.078 2.001

Product (Å), at 22.5 kcal/mol:
C 1.980 -2.839 1.391
C 1.410 -2.457 0.401
C 0.713 -1.969 -0.786
C 0.787 -0.466 -0.918
Br 2.566 0.168 -1.260
C -0.324 0.301 -1.558
C -0.061 0.437 -0.073
S -1.294 -0.222 1.028
C -2.020 3.153 0.891
S -0.711 4.088 0.796
H 2.495 -3.180 2.256
H 1.135 -2.428 -1.681
H -0.338 -2.255 -0.728
H -0.070 1.144 -2.182
H -1.193 -0.267 -1.860
H 0.395 1.364 0.243
H -2.561 3.014 1.821
H -2.411 2.627 0.026
H -0.458 -0.647 1.985

Bond lengths, start to saddle to product (Å; atoms in order): S8–C9 1.80, 1.85, 3.46; S10–H19 1.34, 2.12, 4.89; S8–H19 3.11, 1.43, 1.34


CO[C@@]1([C@@H](O)Cl)CCO1 → CO[C@@]1(Cl)CCO[C@H]1O

Reactant (Å):
C -1.019 0.803 -1.730
O -0.957 0.924 -0.317
C -0.026 0.118 0.314
C -0.042 0.554 1.776
O 0.049 1.911 1.915
Cl -1.555 -0.103 2.540
C -0.011 -1.395 0.055
C 1.401 -1.156 -0.483
O 1.294 0.267 -0.230
H -0.040 0.969 -2.174
H -1.711 1.567 -2.068
H -1.401 -0.175 -2.025
H 0.776 0.091 2.316
H -0.516 2.298 1.236
H -0.744 -1.736 -0.668
H -0.085 -1.995 0.956
H 1.555 -1.356 -1.542
H 2.206 -1.599 0.100

Transition state (Å), 45.2 kcal/mol above it:
C -1.879 0.509 -1.318
O -0.833 1.036 -0.483
C -0.056 0.178 0.140
C 0.478 0.632 1.388
O 0.307 1.852 1.784
Cl -1.748 -0.554 1.924
C 0.357 -1.203 -0.309
C 1.841 -0.836 -0.254
O 1.673 0.587 -0.079
H -1.463 -0.086 -2.125
H -2.382 1.379 -1.722
H -2.549 -0.077 -0.691
H 0.990 -0.034 2.061
H -0.336 2.279 1.196
H 0.020 -1.401 -1.322
H -0.014 -1.969 0.365
H 2.390 -1.023 -1.172
H 2.377 -1.280 0.587

Product (Å), at -14.1 kcal/mol:
C -2.211 0.327 -0.983
O -1.113 0.872 -0.266
C -0.332 -0.033 0.427
C 0.821 0.780 1.093
O 0.561 2.113 1.239
Cl -1.299 -0.854 1.718
C 0.391 -1.052 -0.463
C 1.856 -0.817 -0.102
O 1.923 0.560 0.234
H -1.895 -0.487 -1.636
H -2.613 1.137 -1.583
H -2.969 -0.037 -0.291
H 1.038 0.368 2.081
H 0.038 2.388 0.478
H 0.225 -0.772 -1.500
H 0.058 -2.073 -0.306
H 2.540 -0.998 -0.924
H 2.153 -1.432 0.754

Bond lengths, start to saddle to product (Å; atoms in order): C3–O9 1.43, 1.79, 2.34; C4–Cl6 1.82, 2.58, 2.75; C3–Cl6 2.71, 2.57, 1.81; C4–O9 2.43, 1.89, 1.42


COC(=O)CC=C=CS → COC(=O)C/C=C\C=S ([1,3] hydrogen shift)

Reactant (Å):
C -1.702 -1.482 -2.649
C -1.476 -0.967 -1.469
C -1.261 -0.440 -0.291
C -0.240 0.633 -0.044
S -2.871 -0.888 -3.832
C 0.587 0.340 1.184
O 0.213 -0.301 2.132
O 1.794 0.916 1.104
C 2.616 0.730 2.264
H -1.162 -2.354 -2.992
H -1.824 -0.786 0.568
H -0.737 1.589 0.149
H 0.410 0.774 -0.903
H -3.345 0.109 -3.077
H 2.147 1.181 3.133
H 2.767 -0.330 2.450
H 3.554 1.219 2.036

Transition state (Å), 47.7 kcal/mol above it:
C -1.503 -1.177 -2.634
C -1.919 -0.862 -1.371
C -1.505 -0.246 -0.255
C -0.256 0.580 -0.172
S -2.770 -0.752 -3.700
C 0.535 0.280 1.079
O 0.119 -0.306 2.044
O 1.778 0.773 0.981
C 2.595 0.551 2.139
H -0.593 -1.678 -2.941
H -2.132 -0.261 0.627
H -0.504 1.646 -0.136
H 0.376 0.438 -1.046
H -3.163 -0.555 -2.094
H 2.131 0.988 3.018
H 2.735 -0.514 2.299
H 3.541 1.035 1.921

Product (Å), at -16.3 kcal/mol:
C -1.852 -0.416 -2.674
C -2.302 -0.445 -1.301
C -1.550 -0.093 -0.241
C -0.138 0.399 -0.282
S -2.787 -0.802 -3.947
C 0.611 0.074 0.987
O 0.151 -0.482 1.951
O 1.878 0.503 0.908
C 2.668 0.233 2.073
H -0.825 -0.108 -2.853
H -1.991 -0.151 0.745
H -0.112 1.487 -0.396
H 0.429 -0.004 -1.118
H -3.321 -0.770 -1.142
H 2.214 0.686 2.949
H 2.753 -0.839 2.228
H 3.640 0.670 1.872

Changing bonds at start, saddle and product (Å; atoms numbered as listed): S5–H14 1.34, 1.67, 2.86; C2–H14 2.69, 1.47, 1.08